Easiest reactions found, calculated (gas phase, electronic energies; reactants and products apart; closed-shell steps only; from a machine-learned potential)

Reactions of C=C(C)C(=N)C(=C)SC
  C/[S+]=C1/CCC(C)=C1[NH-]   ΔE = 18.3 ± 2.1 kcal/mol, activation energy 40.0 ± 0.7 kcal/mol  (ring closure (ring of 5))
  C=C(C)C1=NC1(C)SC   ΔE = 17.5 ± 0.6 kcal/mol, activation energy 65.3 ± 2.1 kcal/mol
  C=C(C#N)SC.C=CC   ΔE = 13.0 ± 0.6 kcal/mol, activation energy 105.9 ± 2.1 kcal/mol  (loss of propene)

---

Reactions of O=CCN1NS1.OC/N=C/[SiH3]
  OC(CN1NS1)OC/N=C/[SiH3]   ΔE = -16.6 ± 0.8 kcal/mol, activation energy 36.2 ± 0.8 kcal/mol  (addition)

---

Reactions of CC(=O)CC#CC(C)C
  Cc1ccc(C(C)C)o1   ΔE = -30.2 ± 0.4 kcal/mol, activation energy 60.1 ± 0.4 kcal/mol
  CC1C=C=C(C(C)C)O1   ΔE = 36.4 ± 0.4 kcal/mol, activation energy 66.1 ± 0.4 kcal/mol
  C/C(O)=C/C#CC(C)C   ΔE = 2.1 ± 0.4 kcal/mol, activation energy 68.3 ± 0.4 kcal/mol  ([1,3] hydrogen shift)
  C=C(O)CC#CC(C)C   ΔE = 11.0 ± 0.4 kcal/mol, activation energy 70.3 ± 0.4 kcal/mol  ([1,3] hydrogen shift)
  C=C=CC(C)C.C=C=O   ΔE = 29.6 ± 0.4 kcal/mol, activation energy 70.8 ± 0.4 kcal/mol  (loss of ketene)
  C.CC(C)C#CC=C=O   ΔE = 24.5 ± 0.4 kcal/mol, activation energy 86.3 ± 0.4 kcal/mol  (loss of methane)
  C=C=O.CC#CC(C)C   ΔE = 26.4 ± 0.4 kcal/mol, activation energy 89.0 ± 0.4 kcal/mol  (loss of ketene)

---

Reactions of COCCC(C)Cl
  C/C=C/COC.Cl   ΔE = 21.4 ± 0.5 kcal/mol, activation energy 56.4 ± 0.5 kcal/mol  (loss of hydrogen chloride)
  C/C=C\COC.Cl   ΔE = 22.9 ± 0.5 kcal/mol, activation energy 57.0 ± 0.5 kcal/mol  (loss of hydrogen chloride)
  C=CC(C)Cl.CO   ΔE = 18.7 ± 0.5 kcal/mol, activation energy 70.5 ± 0.5 kcal/mol  (loss of methanol)
  CCCCOCCl   ΔE = 0.1 ± 0.5 kcal/mol, activation energy 76.3 ± 0.5 kcal/mol

---

Reactions of C/C(F)=C\CO.CNC(C)(O)O
  CN[C@@](C)(O)O[C@@](C)(F)CCO   ΔE = -20.0 ± 0.8 kcal/mol, activation energy 53.6 ± 0.8 kcal/mol  (addition)

---

Reactions of CC(=C=O)C(=C=S)C(O)Cl
  CC1=C(C(O)Cl)C(=S)C1=O   ΔE = -12.1 ± 0.7 kcal/mol, activation energy 22.8 ± 0.7 kcal/mol  (ring closure (ring of 4))
  CC(=C=O)C(=C=S)C=O.Cl   ΔE = 2.2 ± 0.7 kcal/mol, activation energy 23.1 ± 0.7 kcal/mol  (loss of hydrogen chloride)
  C[C@@]12C(=O)[C@@]1([C@@H](O)Cl)C2=S   ΔE = 13.6 ± 0.7 kcal/mol, activation energy 35.2 ± 0.7 kcal/mol
  CC(=C=O)C#CS.O=CCl   ΔE = 22.3 ± 0.7 kcal/mol, activation energy 41.3 ± 0.7 kcal/mol
  C=C(C#[O+])/C(=C/[S-])C(O)Cl   ΔE = 20.8 ± 2.1 kcal/mol, activation energy 43.4 ± 0.7 kcal/mol  ([1,4] hydrogen shift)
  CC(=C\[O-])/C(C#[S+])=C(/O)Cl   ΔE = 36.5 ± 0.7 kcal/mol, activation energy 47.5 ± 2.1 kcal/mol  ([1,4] hydrogen shift)